Loss of methane, calculated (gas phase, electronic energies; closed-shell steps only)

barrier in kcal/mol
C=C/C(=C(\C)O)C(O)C1CC1 | C.C=CC(=C=O)C(O)C1CC1 | 95.1 ± 0.5
CPCNC(C)=S | C.CPCN=C=S | 91.0 ± 0.5
COC/C=C/N(C)CC(C)=O | C.COC/C=C/N(C)C=C=O | 92.2 ± 0.8
CC/C(C)=C(\C)CO | C.C=C(C)C(=C)CO | 79.6 ± 2.0
COC1(C)CC(C)=COCO1 | C.COC1=CC(C)=COCO1 | 109.7 ± 0.4
CC(O)N(C)CBr | C.CN(C=O)CBr | 79.8 ± 0.5